Addition, calculated barrier and reaction energy (electronic energies, gas phase; relative to separate molecules; closed-shell steps only; from a machine-learned potential)

barrier, reaction energy in kcal/mol
C=P.COC1C=CCC1>>COC1CCC=C1PC  64.4 ± 0.7  -32.2 ± 0.6
Clc1ccc(C2C=CCC2)cc1.N>>N[C@H]1CC[C@H](c2ccc(Cl)cc2)C1  58.1 ± 0.9  -13.8 ± 0.9
CS.[SiH3]C1C=CCC1>>[SiH3][C@H]1CCC[C@@H]1CS  84.6 ± 0.6  -22.0 ± 0.6
Br.Clc1ccc(C2C=CCC2)cc1>>Cl[C@@H]1C=C[C@](Br)([C@H]2C=CCC2)C=C1  37.6 ± 0.9  +11.8 ± 0.9
C#CC1C=CCC1.S>>C#C[C@H]1CCC[C@@H]1S  49.3 ± 0.6  -20.7 ± 0.6
Cl.N#Cc1ccc(C2C=CCC2)cc1>>N#Cc1ccc([C@H]2CC[C@H](Cl)C2)cc1  39.9 ± 1.0  -17.9 ± 1.0
C#N.COC1C=CCC1>>C=NC1C=C(OC)CC1  41.6 ± 0.6  -8.7 ± 0.6
CCO.OB(O)C1C=CCC1>>C[C@H](O)[C@H]1CC[C@@H](B(O)O)C1  91.4 ± 0.8  -23.9 ± 0.8
CS.FC(F)C1C=CCC1>>CS[C@H]1CC[C@H](C(F)F)C1  44.1 ± 0.7  -21.9 ± 0.7
FC(F)(F)C1C=CCC1.O>>O[C@H]1CCC[C@@H]1C(F)(F)F  59.1 ± 0.7  -11.8 ± 0.7
C#N.FCC1C=CCC1>>[C-]#[N+][C@H]1CC[C@H](CF)C1  66.1 ± 0.6  -8.2 ± 0.6
C#[N+][O-].CC(=O)CC1C=CCC1>>CC(=O)[C@H](/C=N\O)[C@H]1C=CCC1  45.3 ± 0.8  -33.8 ± 0.8
CC1C=CCC1.Oc1ccccc1>>C[C@H]1CCC=C1[C@@H]1C=CCC=C1O  63.5 ± 0.6  +6.8 ± 0.5
C=CCC1C=CCC1.C=COC>>C=CC[C@H]1CC[C@H](C(=C)OC)C1  61.9 ± 2.1  -25.4 ± 0.5
C#CC1C=CCC1.O=CO>>O=CO/C=C/C1C=CCC1  36.6 ± 0.4  -27.0 ± 0.4